Calculated relative energies of isomers, kcal/mol (electronic energies, gas phase; best shapes found; from a machine-learned potential)

C[Si](N)(CN)OC(=O)O < C[Si](N)(CC(=O)O)ON < C[Si](CN)(ON)OC=O < C[Si](CN)(ON)C(=O)O < C[Si]1(ON)CNC1(O)O < C[Si]1(CN)ONC1(O)O
0.0, 36.3 ± 0.6, 49.4 ± 0.6, 75.2 ± 0.6, 101.0 ± 0.6, 103.3 ± 0.6

CC1COCSN1CO < COCOCC(C)N=S < CON1SCOCC1C
0.0, 29.5 ± 2.1, 34.7 ± 0.6